Computed reactions, easiest found (gas phase, electronic energies; relative to separate molecules; products apart, ions in contact; closed-shell steps only)

Start: BC(=C)C(C)C(=O)CO

| product | barrier (kcal/mol) | reaction energy (kcal/mol) | kind |
|---|---|---|---|
| B[C@H]1COCC(=O)[C@H]1C | 49.3 ± 0.6 | -2.8 ± 0.7 |  |
| C[C@H](C(=O)CO)[C@@H]1BC1 | 55.0 ± 0.6 | +12.7 ± 0.6 |  |
| BC(=C)[C@H](C)[C@@]1(O)CO1 | 55.4 ± 0.6 | +19.7 ± 0.6 |  |
| B=C1CO[C@H](CO)[C@@H]1C | 83.0 ± 0.6 | +26.0 ± 0.6 |  |
| C=[O+][BH2-]C(=C)C(C)C=O | 107.6 ± 0.6 | +10.0 ± 0.6 |  |

Start: CNNP(C)N.CSN1CC1

| product | barrier (kcal/mol) | reaction energy (kcal/mol) | kind |
|---|---|---|---|
| C.CNNP(N)C1CN1SC | 100.9 ± 0.8 | -5.8 ± 0.8 |  |

Start: C=C(Cl)CCl.NOC1=CC1=O

| product | barrier (kcal/mol) | reaction energy (kcal/mol) | kind |
|---|---|---|---|
| NO[C@]1(C=C=O)C[C@@]1(Cl)CCl | 22.4 ± 0.8 | -37.4 ± 0.8 |  |
| NO[C@H]1C(=O)[C@@H]1C/C(Cl)=C\Cl | 32.8 ± 0.8 | -18.8 ± 0.8 | addition |
| NO[C@]12C=C1O[C@](Cl)(CCl)C2 | 33.4 ± 0.8 | +8.0 ± 0.8 | [4+2] cycloaddition |
| NOC1=C2O[C@](Cl)(CCl)C[C@H]12 | 34.1 ± 0.8 | +7.6 ± 0.8 | [4+2] cycloaddition |

Start: CC(C)[C@@H]1C=C[C@H](C(F)(F)F)C=C1

| product | barrier (kcal/mol) | reaction energy (kcal/mol) | kind |
|---|---|---|---|
| C=CC.FC(F)(F)C1C=CC=CC1 | 61.2 ± 0.9 | +24.8 ± 0.9 | loss of propene |
| CC(C)C1=C[C@H]2[C@@H](C1)[C@H]2C(F)(F)F | 62.3 ± 0.9 | +12.6 ± 0.9 |  |
| C=CC(/C=C\C=C(C)C)C(F)(F)F | 76.4 ± 1.0 | +19.8 ± 0.9 |  |

Start: CC(C)[C@]12CC[C@H]1[N+](=O)O2

| product | barrier (kcal/mol) | reaction energy (kcal/mol) | kind |
|---|---|---|---|
| C[C@H]1O[N+](=O)[C@@H]2CC[C@]12C | 17.7 ± 0.7 | -18.9 ± 0.7 |  |
| CC(C)C(=O)CCC=[N+]=O | 20.5 ± 0.7 | -25.6 ± 0.7 |  |
| CC(C)C(=O)C1CC1.N#[O+] | 36.3 ± 0.8 | -23.4 ± 0.7 |  |

Start: C=C1C[Si]1(C)Cl.ON1CN2OC12

| product | barrier (kcal/mol) | reaction energy (kcal/mol) | kind |
|---|---|---|---|
| C=C(C)[Si@](C)(Cl)ON1CN2O[C@@H]21 | 7.7 ± 0.8 | -73.3 ± 0.8 |  |

Start: C1CNCNC1.CC(=N)C=C=O

| product | barrier (kcal/mol) | reaction energy (kcal/mol) | kind |
|---|---|---|---|
| CC(=N)CC(=O)N1CCCNC1 | 34.0 ± 0.8 | -37.4 ± 0.8 | addition |
| C/C(N)=C/C(=O)C1CNCNC1 | 56.7 ± 0.8 | -33.5 ± 0.8 | addition |
| C/C(N)=C/C(=O)C1CCNCN1 | 59.5 ± 0.8 | -35.3 ± 0.8 | addition |

Start: N=C(O)C1=C(Br)C1F

| product | barrier (kcal/mol) | reaction energy (kcal/mol) | kind |
|---|---|---|---|
| NC(=O)C1=C(Br)C1F | 36.4 ± 0.6 | -11.1 ± 0.6 | [1,3] hydrogen shift |
| N=C(O)C(Br)=C=CF | 59.7 ± 2.1 | -9.2 ± 0.6 |  |
| N#CC1=C(Br)C1F.O | 67.8 ± 0.6 | +12.3 ± 0.6 | loss of water |
| N=C=C=C(Br)C(O)F | 68.0 ± 0.6 | +0.2 ± 0.6 |  |
| N/C(O)=C1C(F)=C\1Br | 71.6 ± 0.6 | +36.3 ± 0.6 | [1,5] hydrogen shift |
| FC1C=C1Br.N=C=O | 74.7 ± 0.6 | +5.4 ± 0.6 | loss of isocyanic acid |
| N=C1O[C@]12[C@@H](F)[C@@H]2Br | 78.6 ± 0.6 | +23.8 ± 0.6 |  |